[1,3] hydrogen shift: 15 computed examples (electronic energies, gas phase; closed-shell steps only; machine-learned potential)

(barrier, reaction energy; kcal/mol)
N[C@@](O)(S)N1C[C@@H](O)B1CO → [NH3+][C@@](O)([S-])N1C[C@@H](O)B1CO: 31.0 ± 0.8, 10.3 ± 0.8
COc1ccc(C(Cl)CC(N)=O)cc1 → COc1ccc(C(Cl)CC(=N)O)cc1: 47.0 ± 1.0, 11.9 ± 1.0
CSC1=C(C(=O)S)C1F → C/[S+]=C1\[C@@H](F)[C@@H]1C(=O)[S-]: 49.4 ± 2.1, 42.9 ± 2.1
C=C(O)CCOCO → CC(=O)CCOCO: 59.4 ± 0.3, -11.7 ± 0.3
NC(=O)CC(F)Cl → N/C(O)=C\C(F)Cl: 61.8 ± 0.5, 21.9 ± 0.5
CC(=O)/[NH+]=C\COC(C)=O → CC(=O)N[C]C[OH+]C(C)=O: 62.4 ± 0.7, 58.4 ± 0.7
CCN(N)/C=C(/O)F → CCN([NH3+])/[C-]=C(/O)F: 63.9 ± 0.6, 62.4 ± 0.6
C=C1CCC(F)/C1=C\N → C=C1CC[C@@H](F)[C@H]1C=N: 64.0 ± 0.6, 3.4 ± 0.6
C/C=N/C(C)(C=N)CC → C=CNC(C)(C=N)CC: 67.2 ± 0.6, 4.5 ± 0.6
CP(C)CC(Cl)CN → CP(C)C[C-](Cl)C[NH3+]: 67.7 ± 0.6, 64.0 ± 0.6
C/C(N)=C(/O)CC=O → C/C(N)=C(O)\C=C\O: 68.1 ± 0.6, 5.2 ± 0.6
CC(=O)CC(Cl)CNC(C)=O → C=C(O)CC(Cl)CNC(C)=O: 71.7 ± 0.8, 12.4 ± 0.8
CC(=O)CCC(Cl)CCl → C/C(O)=C/CC(Cl)CCl: 73.5 ± 0.6, 9.6 ± 0.6
CCC1=NCCC1(C)O → C/C=C1/NCCC1(C)O: 73.7 ± 0.6, 7.9 ± 0.6
Cn1[c-][n+](C)cc1N → CN1[C][NH+](C)C(=N)[CH-]1: 82.2 ± 0.6, 49.2 ± 0.6